Lowest calculated barriers found (gas phase, electronic energies; reactants and products apart; ±0.03 eV)

reaction, reaction energy, barrier (eV)
C[Si](C)(Cl)CCC#N.N >> CCC#N.C[Si](C)(N)Cl  -0.69  2.38
C[Si](C)(Cl)CCC#N.N >> C[Si](C)(Cl)CCC(=N)N  -0.36  2.53